Easiest reactions found, calculated (electronic energies, gas phase; reactants and products apart; ±0.8 kcal/mol)

From C#CC(O)[SiH3].CC(=O)C1=CS1
- CC(O)(C=C=C(O)[SiH3])C1=CS1: energy change -23.2 kcal/mol, activation energy 23.6 kcal/mol  (addition)
- C=C(OC(=C)C(O)[SiH3])C1=CS1: energy change -21.9 kcal/mol, activation energy 33.9 kcal/mol  (addition)

* * *

From COC(O)(F)C#CF
- COC(=O)C#CF.F: energy change -3.9 kcal/mol, activation energy 31.7 kcal/mol  (loss of hydrogen fluoride)
- C=O.OC(F)=C=CF: energy change 8.1 kcal/mol, activation energy 42.9 kcal/mol  (loss of formaldehyde)
- CO.O=C(F)C#CF: energy change 8.1 kcal/mol, activation energy 43.6 kcal/mol  (loss of methanol)
- COC(F)=C=C(O)F: energy change -8.0 kcal/mol, activation energy 50.8 kcal/mol  ([1,3] shift of a group)

* * *

From C=NSC=O.C[C@@H](Br)[C@H](O)S
- C=NS[C@@H](O)S[C@@H](O)[C@@H](C)Br: energy change -8.6 kcal/mol, activation energy 35.4 kcal/mol  (addition)
- C=NS[C@H](O)S[C@@H](O)[C@@H](C)Br: energy change -9.7 kcal/mol, activation energy 40.5 kcal/mol  (addition)
- C[C@@H](Br)[C@H](O)SN(C)SC=O: energy change -8.4 kcal/mol, activation energy 82.3 kcal/mol  (addition)